Lowest calculated barriers found (gas phase, no zero-point energy; relative to separate molecules; products apart, ions in contact; from a machine-learned potential)

product, barrier, reaction energy (kcal/mol)

From C=CC(=C)OC.CCCC(=O)Cl
C=CC(C)(OC)O/C(Cl)=C\CC	38 ± 1	+6 ± 1
C=C(OC)C(C)O/C(Cl)=C/CC	40 ± 1	+6 ± 1
C=C(CCO/C(Cl)=C/CC)OC	47 ± 1	+6 ± 1
C=C[C@](C)(OC)[C@H](CC)C(=O)Cl	52 ± 1	-13 ± 1
C=CC(CO/C(Cl)=C/CC)OC	55 ± 1	+15 ± 1
C=C=C(COC(Cl)CCC)OC	65 ± 1	+24 ± 1

From C=CC(=C)OC.O=C(Cl)CCl
C=CC(Cl)(CC(=O)CCl)OC	20 ± 1	-14 ± 1
C=CC(C)(OC)O/C(Cl)=C/Cl	34 ± 1	+4 ± 1
C=C(OC)C(C)O/C(Cl)=C/Cl	38 ± 1	+4 ± 1
C=C(OC)C(CCl)C(=O)CCl	40 ± 1	-18 ± 1
CO/C(=C\CC(=O)CCl)CCl	43 ± 1	-15 ± 1
CO/C(C)=C/CC(Cl)C(=O)Cl	45 ± 1	-24 ± 1

From C=CC(=C)OC.O=C(Cl)CC(F)(F)F
COC1=CCC(Cl)(CC(F)(F)F)OC1	32 ± 1	-15 ± 1
C=C(CCO/C(Cl)=C\C(F)(F)F)OC	44 ± 1	+5 ± 1
C=CC(CO/C(Cl)=C\C(F)(F)F)OC	59 ± 1	+13 ± 1

From C=CC(=C)OC.CSCC(=O)Cl
C=CC(Cl)(CC(=O)CSC)OC	21 ± 1	-14 ± 1
COC1=CCC(Cl)(CSC)OC1	35 ± 1	-19 ± 1
C=C(OC)C(C)O/C(Cl)=C\SC	40 ± 1	+2 ± 1
C=C=C(CC(O)(Cl)CSC)OC	43 ± 1	+5 ± 1
CO/C(C)=C/CCSCC(=O)Cl	53 ± 2	-22 ± 1

From C=CN(C)C.O=C(Cl)CO
C=CN(C)CCl.O=CCO	35 ± 1	+5 ± 1
CN(C)CCO/C(Cl)=C\O	50 ± 1	+9 ± 1
CN(C)CCOCC(=O)Cl	62 ± 1	-9 ± 1

From C=CN(C)C.O=C(Cl)COC(F)(F)F
CC(O/C(Cl)=C\OC(F)(F)F)N(C)C	22 ± 1	+1 ± 1
CC=[N+](C)C.[O-]/C(Cl)=C\OC(F)(F)F	31 ± 1	+14 ± 1
CN(C)CCO/C(Cl)=C\OC(F)(F)F	50 ± 1	+10 ± 1

From C=CN(C)C.O=C(Cl)CC1CC1
CC(O/C(Cl)=C\C1CC1)N(C)C	25 ± 1	+2 ± 1

From C#CCCC(=O)Cl.C=CN(C)C
CC(C=C=CCC(=O)Cl)N(C)C	36 ± 1	-21 ± 1
CN(C)[C@@]12C[C@]1(CCC(=O)Cl)C2	77 ± 1	-10 ± 1